Computed reactions and their energies (electronic energies, gas phase; reactants and products apart; closed-shell steps only; from a machine-learned potential)

# C=C=CC(F)(F)F.c1ccncc1

| product | reaction energy (kcal/mol) | kind |
|---|---|---|
| C=C1[C@H]2C=C[C@H](N=C2)[C@H]1C(F)(F)F | -18.6 ± 0.9 | [4+2] cycloaddition |
| FC(F)(F)/C=C1\C[C@H]2C=C[C@@H]1C=N2 | -18.7 ± 0.9 | [4+2] cycloaddition |
| FC(F)(F)/C=C1\C[C@H]2C=C[C@@H]1N=C2 | -18.6 ± 0.9 | [4+2] cycloaddition |
| C=C1[C@H]2C=C[C@H](C=N2)[C@H]1C(F)(F)F | -18.1 ± 0.9 | [4+2] cycloaddition |
| FC(F)(F)/C=C1/C[C@H]2C=C[C@@H]1C=N2 | -18.2 ± 1.0 | [4+2] cycloaddition |
| C#C[C@H]([C@H]1C=CC=CN1)C(F)(F)F | 11.0 ± 0.9 | addition |
| FC(F)(F)/C=C1\CC2C=CN1C=C2 | 1.2 ± 0.9 | [4+2] cycloaddition |
| C#C[C@H]([C@@H]1C=CC=NC1)C(F)(F)F | 10.5 ± 0.9 | addition |
| FC(F)(F)C#CCC1C=NC=CC1 | 13.4 ± 0.9 | addition |
| C=C=C(C1C=CCC=N1)C(F)(F)F | 9.6 ± 0.9 | addition |

# CC#CO/C(C)=C\C

| product | reaction energy (kcal/mol) | kind |
|---|---|---|
| C=C=CC.CC=C=O | 2.0 ± 0.3 |  |

# BO.C=C=CC(=O)OC

| product | reaction energy (kcal/mol) | kind |
|---|---|---|
| C=C/C=C(/OC)OBO | -51.3 ± 0.6 | addition |
| COC(=O)/C=C/CBO | -47.3 ± 0.6 | addition |

# O=CC[C@H](O)[C@H]1CO1

| product | reaction energy (kcal/mol) | kind |
|---|---|---|
| C=CO.O=CC1CO1 | 25.9 ± 0.3 |  |
| O[C@H]1C[C@@H]([C@H]2CO2)O1 | 13.0 ± 0.3 |  |
| O[C@@H]1C[C@@H]([C@H]2CO2)O1 | 12.8 ± 0.3 |  |
| O/C=C\[C@H](O)[C@H]1CO1 | 5.4 ± 0.3 |  |
| O=CCC(O)CC=O | -22.0 ± 0.3 |  |
| O=CC/C(O)=C/CO | -14.9 ± 0.3 |  |
| CC(=O)C(O)CC=O | -28.4 ± 0.3 |  |
| O/C=C/[C@H](O)[C@H]1CO1 | 9.6 ± 0.3 | [1,3] hydrogen shift |
| O.O=CC/C=C1/CO1 | 22.5 ± 0.3 | loss of water |
| C1CO1.O=CCC=O | 22.1 ± 0.3 |  |
| CC=O.O=CC1CO1 | 16.6 ± 0.3 | loss of acetaldehyde |

# CC#CC(C)O

| product | reaction energy (kcal/mol) | kind |
|---|---|---|
| CC=C=C(C)O | -1.7 ± 0.2 | [1,3] shift of a group |
| C=CC#CC.O | 11.2 ± 0.2 | loss of water |
| C=C=C=CC.O | 21.8 ± 0.2 | loss of water |
| C/C=C1/OC1C | 5.8 ± 0.2 |  |
| C#CC.CC=O | 14.8 ± 0.2 | loss of acetaldehyde |
| CC1=C(O)C1C | 18.2 ± 0.2 |  |
| CC#CC(C)=O.[H][H] | 21.0 ± 0.2 | loss of hydrogen |
| C.CC#CC=O | 12.5 ± 0.2 | loss of methane |

# C=C=C.C=CO

| product | reaction energy (kcal/mol) | kind |
|---|---|---|
| C=C(C)CC=O | -45.6 ± 0.3 | addition |
| C=CCCC=O | -43.0 ± 0.2 | addition |
| C#CCCCO | -20.6 ± 0.2 | addition |
| C#CCC(C)O | -25.0 ± 0.2 | addition |
| C=COC(=C)C | -31.7 ± 0.3 | addition |

# C=C=CCO.c1ccncc1

| product | reaction energy (kcal/mol) | kind |
|---|---|---|
| C=C1[C@H](CO)[C@H]2C=C[C@@H]1N=C2 | -18.4 ± 0.8 | [4+2] cycloaddition |
| C=C1[C@H]2C=C[C@H](N=C2)[C@@H]1CO | -18.2 ± 0.8 | [4+2] cycloaddition |
| C=C1C2C=CN(C=C2)C1CO | -0.9 ± 0.8 | [4+2] cycloaddition |
| OC/C=C1/CC2C=CN1C=C2 | 0.2 ± 0.8 | [4+2] cycloaddition |
| C=C(/C=C/O)C1C=CC=CN1 | -10.0 ± 0.8 | addition |
| C#C[C@H](CO)[C@H]1CC=CC=N1 | 5.9 ± 0.8 | addition |
| OCC=C=CC1C=CCN=C1 | 8.8 ± 0.8 | addition |
| C=C=C(CO)C1C=CCN=C1 | 9.5 ± 0.8 | addition |

# C=C=CCOC.c1c[nH]cn1

| product | reaction energy (kcal/mol) | kind |
|---|---|---|
| C=C1[C@H](COC)[C@H]2N=C[C@@H]1N2 | -17.7 ± 0.8 | [4+2] cycloaddition |
| C#C[C@H](COC)[C@@H]1CN=CN1 | -4.4 ± 0.8 | addition |
| COC/C=C(\C)C1C=NC=N1 | -20.5 ± 0.8 | addition |
| C=C[C@H](COC)[C@H]1C=NC=N1 | -18.0 ± 0.8 | addition |
| COC/C=C(/C)C1C=NC=N1 | -19.8 ± 0.8 | addition |
| COCC=C=CC1N=CCN1 | 4.0 ± 0.8 | addition |
| C=C=C(COC)C1C=NCN1 | 3.7 ± 0.8 | addition |

# C=C=Cc1ccc(C(F)(F)F)cc1.Cl

| product | reaction energy (kcal/mol) | kind |
|---|---|---|
| C=CC(Cl)c1ccc(C(F)(F)F)cc1 | -24.3 ± 1.0 | addition |
| C/C(Cl)=C\c1ccc(C(F)(F)F)cc1 | -29.8 ± 1.0 | addition |
| C=C(Cl)Cc1ccc(C(F)(F)F)cc1 | -27.5 ± 1.0 | addition |
| C=C=C[C@H]1C=CC(C(F)(F)F)=C[C@@H]1Cl | 19.7 ± 1.0 | addition |

# O=[N+]([O-])CCO

| product | reaction energy (kcal/mol) | kind |
|---|---|---|
| C=O.C=[N+]([O-])O | 35.5 ± 0.4 | loss of formaldehyde |
| C=CO.O=NO | 16.1 ± 0.4 |  |
| O=NOCCO | 3.5 ± 0.4 | [1,2] shift of a group |
| [O-]/[N+](O)=C\CO | 12.9 ± 0.4 | [1,3] hydrogen shift |
| [O-]/[N+](O)=C/CO | 15.7 ± 0.4 | [1,3] hydrogen shift |

# C/C=C/C(OC)C(=O)C=S

| product | reaction energy (kcal/mol) | kind |
|---|---|---|
| C=O.CC/C=C/C(=O)C=S | 5.4 ± 0.7 | loss of formaldehyde |
| COC1=CC(C)SCC1=O | -25.7 ± 0.7 |  |
| C=[O+]C(/C=C/C)/C(O)=C\[S-] | 42.2 ± 2.1 | [1,5] hydrogen shift |
| C/C=C/C1(OC)SCC1=O | -9.8 ± 0.7 |  |
| C=C/C=C/C(=O)C=S.CO | 9.5 ± 0.7 | loss of methanol |
| CC=C=CC(=O)C=S.CO | 23.7 ± 0.7 | loss of methanol |

# COC(=O)CC(O)C(=O)O

| product | reaction energy (kcal/mol) | kind |
|---|---|---|
| CO[C@]1(O)C[C@@H](O)C(=O)O1 | 14.1 ± 0.4 |  |
| CO[C@]1(O)C[C@H](O)C(=O)O1 | 14.6 ± 0.4 |  |
| CO[C@]1(O)C[C@@H](C(=O)O)O1 | 25.9 ± 0.4 |  |
| COC(=O)CC=O.O.[C-]#[O+] | 32.0 ± 0.4 |  |
| COC1(O)CC(O)=C(O)O1 | 40.9 ± 0.4 |  |
| COC(=O)CCO.O=C=O | -3.6 ± 0.4 | loss of carbon dioxide |
| COC(C)=O.O=CC(=O)O | 22.2 ± 0.4 |  |